[1,5] hydrogen shift: 6 computed examples (electronic energies, gas phase; closed-shell steps only; from a machine-learned potential)

barrier, reaction energy in kcal/mol
CC#CC1=CNC1>>CC=C=C1C=NC1  87.1 ± 0.5  -2.2 ± 0.5
OCC1=CC=CC1>>O/C=C1\C=CCC1  71.8 ± 0.4  -1.2 ± 0.3
OCC1=CC=CC1>>OCC1C=CC=C1  29.8 ± 0.3  2.1 ± 0.3
O=C(Cl)Cc1ccco1>>O=C(Cl)/C=C1/C=CCO1  90.1 ± 0.6  8.7 ± 0.6
N#C/C=C(O)/C=C/O>>N=C=CC(O)=C=CO  110.5 ± 0.6  47.8 ± 0.6
C=C=C(CO)C(C)=N>>C#C/C(CO)=C(/C)N  47.3 ± 0.6  4.2 ± 0.6